Computed reactions, easiest found (gas phase, no zero-point energy; products apart; closed-shell steps only)

reaction, reaction energy, barrier (kcal/mol)
S=CC1=CCC=N1>>S=CC1=NCC=C1  -2 ± 1  26 ± 1
S=CC1=CCC=N1>>S=CC1=NC=CC1  -2 ± 1  26 ± 1
N#C[C@]12C[C@H]1OC[C@@H]2S>>N=C=C1CC1OCC=S  52 ± 1  57 ± 1
N#C[C@]12C[C@H]1OC[C@@H]2S>>CC1=C(C#N)C(S)CO1  -21 ± 1  59 ± 2
N#C[C@]12C[C@H]1OC[C@@H]2S>>[C]1NS[C@H]2CO[C@@H]3C[C@@]132  39 ± 1  59 ± 1
N#C[C@]12C[C@H]1OC[C@@H]2S>>N#C[C@H]1C[C@H]2OC[C@@H]1S2  -23 ± 1  67 ± 1
N#C[C@]12C[C@H]1OC[C@@H]2S>>CC1OCC(S)=C1C#N  -16 ± 1  69 ± 2
N#C[C@]12C[C@H]1OC[C@@H]2S>>N#CC1(C(S)CO)C=C1  32 ± 1  78 ± 1
N#C[C@]12C[C@H]1OC[C@@H]2S>>C=C(S)[C@@]1(C#N)C[C@H]1O  7 ± 1  84 ± 1
CCC(C)/C=C/N(C)C=C=O>>C#CO[C@H](/C=N/C)[C@H](C)CC  24 ± 1  53 ± 1
CCC(C)/C=C/N(C)C=C=O>>C#CC(C)CC.C/N=C\C=O  28 ± 1  71 ± 1
C[SiH2]C(C)(N)OC=S>>C[SiH2]C(C)=N.O=CS  13 ± 1  14 ± 1
CBC1=CO[C@H](C)C2=N[C@H]12>>CB/C(C=O)=C\N=C=CC  -12 ± 1  39 ± 1
CBC1=CO[C@H](C)C2=N[C@H]12>>CB/C(C=O)=C/N=C=CC  -13 ± 1  40 ± 1